Calculated start, saddle point and product (electronic energies, gas phase; machine-learned potential, ±3 kJ/mol)

N#CC(N)Cc1cccs1 → C=C1SC=CC1N=C=CN ([3,3] sigmatropic shift)

18
reactant, positions in Å
C -1.085 -1.282 0.287
N -2.425 -1.787 0.542
C -0.186 -1.403 1.456
N 0.465 -1.486 2.409
C -1.157 0.183 -0.162
C 0.174 0.732 -0.562
C 1.077 1.405 0.211
C 2.285 1.703 -0.478
C 2.278 1.244 -1.764
S 0.805 0.456 -2.140
H -0.649 -1.869 -0.521
H -2.396 -2.770 0.778
H -2.835 -1.307 1.333
H -1.871 0.226 -0.983
H -1.560 0.781 0.657
H 0.886 1.665 1.241
H 3.117 2.230 -0.040
H 3.050 1.333 -2.508

18
transition state, 263 kJ/mol above the reactant
C -1.194 -1.630 0.644
N -2.378 -1.470 1.389
C 0.003 -1.142 1.022
N 1.005 -0.490 1.173
C -1.257 0.511 -0.869
C 0.068 0.783 -0.939
C 0.908 1.099 0.192
C 2.278 1.326 -0.241
C 2.484 0.988 -1.528
S 1.054 0.461 -2.361
H -1.228 -2.332 -0.175
H -2.870 -2.339 1.533
H -2.226 -1.016 2.276
H -1.811 0.158 -1.727
H -1.828 0.793 0.003
H 0.488 1.685 0.997
H 3.059 1.656 0.424
H 3.422 1.013 -2.060

18
product, 226 kJ/mol relative to the reactant
C -0.796 -2.081 0.679
N -2.170 -2.154 1.043
C -0.008 -1.063 0.947
N 0.730 -0.124 1.244
C -1.429 1.227 -0.801
C -0.111 1.029 -0.844
C 0.809 1.073 0.358
C 2.208 1.146 -0.178
C 2.304 0.906 -1.488
S 0.780 0.642 -2.313
H -0.413 -2.886 0.070
H -2.358 -2.994 1.572
H -2.442 -1.361 1.606
H -2.050 1.151 -1.681
H -1.909 1.462 0.139
H 0.563 1.924 0.995
H 3.055 1.301 0.470
H 3.216 0.852 -2.061

Bond lengths, start to saddle to product (Å; atoms in order): C1-C5 1.53, 2.62, 3.68; N4-C7 3.68, 1.87, 1.49